Computed reactions, easiest found (electronic energies, gas phase; products apart; closed-shell steps only)

{"reactant": "C=C(C)C(=N)C(C)OC", "reactions_kcal_mol": [{"product": "C=C(C)/C(N)=C\\C.C=O", "barrier": 55, "reaction_energy": 17, "error": 1, "type": "loss of formaldehyde"}, {"product": "COC(C)C1=C(C)CN1", "barrier": 60, "reaction_energy": 20, "error": 1, "type": "ring closure (ring of 4)"}, {"product": "CC1OCC(C)(C)C1=N", "barrier": 67, "reaction_energy": -18, "error": 2}, {"product": "C=C(C)/C(N)=C(/C)OC", "barrier": 71, "reaction_energy": 7, "error": 1, "type": "[1,3] hydrogen shift"}, {"product": "COC(C)C1=NC1(C)C", "barrier": 75, "reaction_energy": 22, "error": 2}]}

* * *

{"reactant": "C[C@@H](N)[Si@@](C)(Br)[C@@](C)(O)F", "reactions_kcal_mol": [{"product": "CC(=O)[Si@](C)(Br)[C@@H](C)N.F", "barrier": 46, "reaction_energy": 13, "error": 1, "type": "loss of hydrogen fluoride"}]}

* * *

{"reactant": "CCC[C@@H](O)[C@H](C)[C@@H](C)C=O", "reactions_kcal_mol": [{"product": "CCC[C@H]1O[C@@H](O)[C@H](C)[C@H]1C", "barrier": 38, "reaction_energy": -9, "error": 1}, {"product": "CC=C=O.CCCC(O)CC", "barrier": 82, "reaction_energy": 23, "error": 2}, {"product": "C.CCC/C(O)=C\\C(C)C=O", "barrier": 98, "reaction_energy": 15, "error": 2, "type": "loss of methane"}, {"product": "C/C(=C\\O)C(C)C=O.CCC", "barrier": 116, "reaction_energy": 20, "error": 1}]}

* * *

{"reactant": "CC(C)=C(C)SO", "reactions_kcal_mol": [{"product": "CC(=S)C(C)(C)O", "barrier": 54, "reaction_energy": -15, "error": 1, "type": "[1,3] shift of a group"}, {"product": "C=C(C)C(C)=S.O", "barrier": 55, "reaction_energy": -2, "error": 1, "type": "loss of water"}, {"product": "CC(=S=O)C(C)C", "barrier": 70, "reaction_energy": -6, "error": 1, "type": "[1,4] hydrogen shift"}, {"product": "C=C=C(C)C.OS", "barrier": 80, "reaction_energy": 40, "error": 1}]}